Calculated barriers (gas phase, no zero-point energy; relative to separate molecules; from a machine-learned potential)

**C=C1NC(=O)S1.N=C=NO**
→ CC1(N(O)C#N)NC(=O)S1: Ea = 25.9 ± 0.7 kcal/mol  (addition)
→ CC1(C(=N)N=O)NC(=O)S1: Ea = 35.4 ± 0.7 kcal/mol  (addition)
→ C=C(S)NC(=O)ON=C=N: Ea = 36.2 ± 0.7 kcal/mol
→ C=C1SC(=O)N1/C(N)=N\O: Ea = 36.8 ± 0.7 kcal/mol  (addition)
→ C=C1NC(O)(C(=N)N=O)S1: Ea = 46.1 ± 0.7 kcal/mol  (addition)

**C=C=C=CF.CON(C)C=O**
→ CON(C)[C@H]1CC#C[C@@H](F)O1: Ea = 35.9 ± 0.8 kcal/mol  ([4+2] cycloaddition)
→ CON(C)[C@H]1OCC#C[C@@H]1F: Ea = 38.9 ± 0.8 kcal/mol  ([4+2] cycloaddition)
→ C=C(C#CF)C(O)N(C)OC: Ea = 48.8 ± 0.8 kcal/mol  (addition)

**O[C@H]1N[C@H]1Cl**
→ Cl.N=CC=O: Ea = 30.7 ± 0.4 kcal/mol  (loss of hydrogen chloride)
→ O/C=[NH+]\[CH-]Cl: Ea = 46.9 ± 0.4 kcal/mol  (ring opening)
→ Cl.OC1C=N1: Ea = 54.3 ± 0.4 kcal/mol  (loss of hydrogen chloride)
→ O[C]NCCl: Ea = 60.0 ± 0.3 kcal/mol
→ ClC1C=N1.O: Ea = 65.4 ± 0.3 kcal/mol  (loss of water)